Lowest calculated barriers found (gas phase, electronic energies; reactants and products apart; closed-shell steps only; machine-learned potential)

reactant: CC1OC=C(S)O1
product: C[C@H]1O[C@H]1C(=O)S
reaction energy: -2.3 ± 0.5 kcal/mol
barrier: 44.3 ± 0.5 kcal/mol

reactant: CC1OC=C(S)O1
product: CC(O)OC=C=S
reaction energy: +15.0 ± 0.5 kcal/mol
barrier: 48.5 ± 0.5 kcal/mol

reactant: CC1OC=C(S)O1
product: CC1OCC(=S)O1
reaction energy: -15.4 ± 0.5 kcal/mol
barrier: 51.8 ± 0.5 kcal/mol

reactant: CC1OC=C(S)O1
product: C[C@H]1O[C][C@H](S)O1
reaction energy: +35.2 ± 0.5 kcal/mol
barrier: 61.1 ± 0.5 kcal/mol

reactant: C=C=C1NC2=CCC12
product: C=C=C1C=C(C=C)N1
reaction energy: -36.3 ± 0.6 kcal/mol
barrier: 20.5 ± 0.6 kcal/mol

reactant: C=C=C1NC2=CCC12
product: C=C=C1N[C][C@H]2C[C@@H]12
reaction energy: -29.0 ± 0.6 kcal/mol
barrier: 41.5 ± 2.1 kcal/mol

reactant: C=C=C1NC2=CCC12
product: C=C1[C@H]2C[C@@H]3[C@]24N[C@@]134
reaction energy: -2.6 ± 0.6 kcal/mol
barrier: 63.1 ± 2.1 kcal/mol

reactant: C=C=C1NC2=CCC12
product: C=C=C1N=C2CCC12
reaction energy: -13.4 ± 0.6 kcal/mol
barrier: 76.8 ± 0.6 kcal/mol

reactant: COC(C)(O)C(=O)C#N
product: COC(C)=O.N=C=C=O
reaction energy: +38.2 ± 0.7 kcal/mol
barrier: 45.3 ± 0.6 kcal/mol

reactant: COC(C)(O)C(=O)C#N
product: CC(=O)C(=O)C#N.CO
reaction energy: +15.6 ± 0.6 kcal/mol
barrier: 48.6 ± 0.6 kcal/mol

reactant: COC(C)(O)C(=O)C#N
product: C/C(O)=C(/O)C#N.C=O
reaction energy: +17.2 ± 0.6 kcal/mol
barrier: 50.9 ± 0.7 kcal/mol

reactant: COC(C)(O)C(=O)C#N
product: CO[C@]1(C)O[C@@]1(O)C#N
reaction energy: +14.9 ± 0.6 kcal/mol
barrier: 54.6 ± 0.6 kcal/mol

reactant: COC(C)(O)C(=O)C#N
product: C=C(O)OC.N=C=C=O
reaction energy: +64.3 ± 0.7 kcal/mol
barrier: 72.9 ± 0.6 kcal/mol

reactant: COC(C)(O)C(=O)C#N
product: C=C(OC)C(=O)C#N.O
reaction energy: +16.7 ± 0.6 kcal/mol
barrier: 74.3 ± 0.6 kcal/mol

reactant: COC(C)(O)C(=O)C#N
product: C.COC(=O)C(=O)C#N
reaction energy: +4.3 ± 0.6 kcal/mol
barrier: 85.8 ± 0.7 kcal/mol

reactant: CNC1=C(/C(F)=N\CBr)C1
product: CNC(C)=C=C(F)/N=C/Br
reaction energy: -8.0 ± 0.7 kcal/mol
barrier: 47.3 ± 0.7 kcal/mol

reactant: CCC1(N(C)C)COC1
product: C=C(CC)N(C)C.C=O
reaction energy: +3.8 ± 0.6 kcal/mol
barrier: 61.4 ± 2.1 kcal/mol

reactant: CCC1(N(C)C)COC1
product: CC=C1COC1.CNC
reaction energy: +21.8 ± 0.6 kcal/mol
barrier: 73.3 ± 0.6 kcal/mol

reactant: CCC1(N(C)C)COC1
product: CC[C@H]1CO[C@H]1N(C)C
reaction energy: -5.5 ± 0.6 kcal/mol
barrier: 119.2 ± 0.7 kcal/mol

reactant: CN1[C@H]2C[C@]21N.O/C=C(\F)CP
product: CN[C@]1(N)C[C@@H]1PC/C(F)=C/O
reaction energy: -58.2 ± 0.8 kcal/mol
barrier: 55.4 ± 2.2 kcal/mol

reactant: CN1[C@H]2C[C@]21N.O/C=C(\F)CP
product: CN1[C@H]2C[C@]21N[C@H](O)[C@@H](F)CP
reaction energy: -19.9 ± 0.8 kcal/mol
barrier: 68.0 ± 0.8 kcal/mol

reactant: C=C[C@H](C#CC)[C@@H](C)F
product: C=C=C1[C@H]([C@@H](C)F)[C@H]1C
reaction energy: +16.3 ± 0.6 kcal/mol
barrier: 57.9 ± 0.6 kcal/mol

reactant: C=C[C@H](C#CC)[C@@H](C)F
product: C=C/C(C#CC)=C/C.F
reaction energy: +6.6 ± 0.6 kcal/mol
barrier: 58.8 ± 0.6 kcal/mol

reactant: C=C[C@H](C#CC)[C@@H](C)F
product: C=CC=C=CC.C=CF
reaction energy: +26.8 ± 0.6 kcal/mol
barrier: 61.8 ± 0.6 kcal/mol

reactant: C=C[C@H](C#CC)[C@@H](C)F
product: C=CC(C#CC)C=C.F
reaction energy: +18.1 ± 0.6 kcal/mol
barrier: 63.8 ± 0.6 kcal/mol

reactant: C=C[C@H](C#CC)[C@@H](C)F
product: CC1=CC(C(C)F)=CC1
reaction energy: -33.9 ± 0.6 kcal/mol
barrier: 70.1 ± 0.6 kcal/mol

reactant: NCC(F)C#CCCO
product: C=C=CC(F)CN.C=O
reaction energy: +20.5 ± 0.6 kcal/mol
barrier: 50.5 ± 0.6 kcal/mol

reactant: NCC(F)C#CCCO
product: F.N/C=C/C#CCCO
reaction energy: +4.2 ± 0.6 kcal/mol
barrier: 64.6 ± 0.6 kcal/mol

reactant: NCC(F)C#CCCO
product: F.NCC=C=C=CCO
reaction energy: +22.5 ± 0.6 kcal/mol
barrier: 69.9 ± 0.7 kcal/mol

reactant: NCC(F)C#CCCO
product: OCCC1=CC(F)CN1
reaction energy: -30.4 ± 0.6 kcal/mol
barrier: 79.2 ± 0.7 kcal/mol

reactant: NCC(F)C#CCCO
product: NCC(F)/C=C1\CCO1
reaction energy: -7.1 ± 0.6 kcal/mol
barrier: 82.8 ± 0.7 kcal/mol

reactant: NCC(F)C#CCCO
product: NCC1C(F)=C1CCO
reaction energy: +26.0 ± 0.6 kcal/mol
barrier: 82.9 ± 2.1 kcal/mol

reactant: NCC(F)C#CCCO
product: C=N.OCCC#CCF
reaction energy: +27.7 ± 0.6 kcal/mol
barrier: 108.5 ± 0.7 kcal/mol

reactant: OC1C2=NCN1COC2
product: O=CC12COCN1CN2
reaction energy: -24.6 ± 0.6 kcal/mol
barrier: 38.9 ± 0.7 kcal/mol

reactant: C[C@H](S)C[C@H]1OCS1
product: C=S.CC(S)CC=O
reaction energy: +9.6 ± 0.6 kcal/mol
barrier: 36.6 ± 0.6 kcal/mol

reactant: C[C@H](S)C[C@H]1OCS1
product: C=O.CC(S)CC=S
reaction energy: +12.2 ± 0.6 kcal/mol
barrier: 40.7 ± 0.6 kcal/mol

reactant: C[C@H](S)C[C@H]1OCS1
product: C/C=C/C1OCS1.S
reaction energy: +20.6 ± 0.6 kcal/mol
barrier: 67.7 ± 0.6 kcal/mol

reactant: C=N[C@H]1P[C@](N)(OC)[C@H]1O
product: C/N=C/PC(N)(C=O)OC
reaction energy: -0.7 ± 0.7 kcal/mol
barrier: 46.1 ± 0.7 kcal/mol

reactant: C=N[C@H]1P[C@](N)(OC)[C@H]1O
product: C=N[C@H]1PC(=N)[C@H]1O.CO
reaction energy: +17.6 ± 0.7 kcal/mol
barrier: 57.0 ± 0.7 kcal/mol

reactant: C=N[C@H]1P[C@](N)(OC)[C@H]1O
product: C=N/C=C\O.COC(N)=P
reaction energy: +12.3 ± 0.7 kcal/mol
barrier: 61.6 ± 2.1 kcal/mol

reactant: CPC(O)C=N
product: CP[C@H]1O[C@H]1N
reaction energy: +13.7 ± 0.4 kcal/mol
barrier: 44.2 ± 0.4 kcal/mol

reactant: CPC(O)C=N
product: CP1[C@@H](N)[C@H]1O
reaction energy: +6.9 ± 0.4 kcal/mol
barrier: 51.2 ± 2.0 kcal/mol

reactant: CPC(O)C=N
product: C/P=C/C=N.O
reaction energy: +10.5 ± 0.4 kcal/mol
barrier: 52.4 ± 0.4 kcal/mol

reactant: CPC(O)C=N
product: C/P=C\C=N.O
reaction energy: +11.6 ± 0.4 kcal/mol
barrier: 53.1 ± 0.4 kcal/mol

reactant: CPC(O)C=N
product: CP.N=CC=O
reaction energy: +20.3 ± 0.4 kcal/mol
barrier: 56.1 ± 0.4 kcal/mol

reactant: CPC(O)C=N
product: CP/C(O)=C\N
reaction energy: +2.4 ± 0.4 kcal/mol
barrier: 69.4 ± 0.4 kcal/mol

reactant: CPC(O)C=N
product: CPC=C=N.O
reaction energy: +16.1 ± 0.4 kcal/mol
barrier: 84.4 ± 0.4 kcal/mol

reactant: CPC(O)C=N
product: CPC=O.[C-]#[NH+].[H][H]
reaction energy: +54.1 ± 0.4 kcal/mol
barrier: 87.5 ± 0.4 kcal/mol